Computed reactions and their energies (electronic energies, gas phase; relative to separate molecules; ±0.8 kcal/mol)

reaction, reaction energy (kcal/mol)
C=NC1=NC/C1=N\C>>C[N+]1=C2C[N-]C2=NC1  33
CB(S)C=O.C[C@@H]1N=N[C@@H]1Cl>>CB(S)[C@H](O)N1N=C(Cl)[C@@H]1C  -23
CB(S)C=O.C[C@@H]1N=N[C@@H]1Cl>>CB(S)[C@H](O)N1N=C(C)[C@H]1Cl  -24
CB(S)C=O.C[C@@H]1N=N[C@@H]1Cl>>C/C=[N+](\N=C\Cl)[B-](C)(S)C=O  -31
NC(=O)C(N)=S.OC1=NCC1Cl>>NC(=S)[C@@](N)(O)OC1=NC[C@@H]1Cl  6
NC(=O)C(N)=S.OC1=NCC1Cl>>NC(=O)C(N)SN1CC(Cl)=C1O  17